Calculated start, saddle point and product (gas phase, electronic energies; ±0.7 kcal/mol)

C[C@@H]1[C@@H](C)O[C@@H]1CCl → C[C@H]1[C@@H](Cl)CO[C@@H]1C

Reactant (Å):
C 0.646 -2.306 0.701
C 0.544 -0.812 0.575
O 1.492 -0.266 -0.380
C 0.458 0.525 -1.004
C 0.703 1.984 -0.700
Cl -0.520 2.999 -1.513
C -0.634 -0.209 -0.203
C -1.690 0.551 0.569
H 0.491 -2.779 -0.269
H -0.106 -2.674 1.399
H 1.629 -2.591 1.074
H 0.687 -0.333 1.550
H 0.435 0.379 -2.084
H 0.653 2.192 0.365
H 1.677 2.278 -1.079
H -1.100 -0.973 -0.827
H -2.228 -0.132 1.228
H -1.254 1.332 1.190
H -2.412 1.017 -0.098

Transition state (Å), 53.0 kcal/mol above it:
C 0.687 -2.168 0.707
C 0.519 -0.682 0.585
O 1.558 -0.143 -0.309
C 0.220 0.607 -1.138
C 1.066 1.538 -0.506
Cl -0.660 2.956 -1.473
C -0.687 -0.191 -0.227
C -1.775 0.553 0.519
H 0.654 -2.633 -0.278
H -0.119 -2.579 1.315
H 1.637 -2.412 1.178
H 0.604 -0.192 1.559
H 0.286 0.465 -2.204
H 0.863 1.886 0.492
H 1.875 1.980 -1.062
H -1.111 -1.023 -0.789
H -2.227 -0.113 1.255
H -1.376 1.425 1.034
H -2.545 0.906 -0.161

Product (Å), at -15.2 kcal/mol:
C 0.657 -2.035 0.702
C 0.529 -0.539 0.577
O 1.700 -0.026 -0.057
C -0.012 0.965 -1.219
C 1.327 1.242 -0.552
Cl -0.931 2.464 -1.508
C -0.673 -0.059 -0.271
C -1.794 0.473 0.604
H 0.776 -2.479 -0.286
H -0.237 -2.452 1.167
H 1.520 -2.299 1.310
H 0.451 -0.082 1.572
H 0.147 0.526 -2.199
H 1.197 1.966 0.260
H 2.094 1.596 -1.235
H -1.049 -0.892 -0.867
H -2.100 -0.294 1.315
H -1.469 1.347 1.168
H -2.662 0.759 0.014

Changing bonds at start, saddle and product (Å; atoms numbered as listed): O3-C4 1.44, 1.74, 2.29; C5-Cl6 1.79, 2.43, 2.74; O3-C5 2.41, 1.76, 1.41; C4-Cl6 2.71, 2.53, 1.78


CC1=CN[C@@H](C)[C@H]1N(C)O → C/N=C1\C(C)=CNC1C.O (loss of water)

Reactant (Å):
C 1.474 0.955 1.767
C 0.333 0.956 0.804
C -0.317 2.053 0.397
N -1.459 1.785 -0.370
C -1.295 0.396 -0.843
C -0.588 0.372 -2.190
C -0.468 -0.234 0.300
N 0.293 -1.398 -0.156
C 0.950 -2.081 0.949
O -0.736 -2.330 -0.584
H 2.388 0.557 1.326
H 1.254 0.363 2.658
H 1.681 1.975 2.088
H -0.085 3.074 0.667
H -1.617 2.445 -1.118
H -2.266 -0.085 -0.920
H -1.174 0.940 -2.915
H -0.475 -0.639 -2.572
H 0.403 0.820 -2.109
H -1.157 -0.564 1.097
H 1.774 -1.473 1.305
H 1.344 -3.024 0.582
H 0.256 -2.281 1.773
H -0.423 -2.604 -1.449

Transition state (Å), 57.9 kcal/mol above it:
C 1.152 0.702 2.031
C 0.228 0.840 0.864
C -0.421 1.967 0.530
N -1.410 1.804 -0.443
C -1.177 0.496 -1.076
C -0.403 0.625 -2.377
C -0.360 -0.248 -0.000
N 0.224 -1.410 -0.440
C 1.399 -1.877 0.258
O -1.165 -2.365 0.743
H 2.149 0.371 1.745
H 0.765 -0.015 2.757
H 1.250 1.664 2.532
H -0.291 2.935 0.992
H -1.494 2.569 -1.096
H -2.126 -0.009 -1.254
H -0.969 1.208 -3.105
H -0.209 -0.361 -2.795
H 0.552 1.122 -2.197
H -1.142 -0.871 0.687
H 2.231 -1.249 -0.081
H 1.594 -2.905 -0.025
H 1.320 -1.800 1.340
H -1.608 -3.216 0.898

Product (Å), at -42.0 kcal/mol:
C 1.890 1.058 1.704
C 0.640 1.063 0.880
C -0.114 2.164 0.647
N -1.283 1.923 -0.039
C -1.216 0.551 -0.552
C -0.955 0.519 -2.050
C -0.045 -0.048 0.218
N 0.141 -1.314 0.180
C 1.254 -1.913 0.901
O -2.069 -2.565 -1.096
H 2.766 0.785 1.116
H 1.827 0.365 2.541
H 2.062 2.053 2.109
H 0.104 3.168 0.983
H -1.594 2.634 -0.682
H -2.133 0.009 -0.327
H -1.775 0.993 -2.593
H -0.881 -0.516 -2.377
H -0.026 1.041 -2.283
H -1.251 -2.276 -0.648
H 2.193 -1.382 0.748
H 1.385 -2.935 0.552
H 1.049 -1.952 1.972
H -1.882 -3.447 -1.416

Bond lengths, start to saddle to product (Å; atoms in order): C7-H20 1.10, 1.21, 2.68; N8-O10 1.45, 2.06, 2.84; O10-H20 2.47, 1.49, 0.98


C=C/C(=C/OCBr)NS → C/C=C(/C=[O+]/CBr)N[S-] ([1,5] hydrogen shift)

Reactant (Å):
C -0.436 -2.729 -1.002
C -0.004 -1.477 -1.179
C -0.209 -0.394 -0.228
C 0.461 0.760 -0.367
O 0.235 1.798 0.503
C 1.246 2.730 0.578
Br 2.801 2.062 1.577
N -1.049 -0.608 0.888
S -2.735 -0.682 0.565
H -0.980 -3.015 -0.114
H -0.243 -3.490 -1.743
H 0.545 -1.217 -2.076
H 1.201 0.924 -1.139
H 1.635 3.005 -0.400
H 0.880 3.583 1.131
H -0.881 0.092 1.596
H -2.942 -1.937 0.985

Transition state (Å), 40.9 kcal/mol above it:
C -1.248 -2.377 -0.968
C -0.549 -1.173 -1.251
C -0.302 -0.282 -0.145
C 0.674 0.650 -0.173
O 0.892 1.476 0.869
C 1.824 2.500 0.642
Br 2.752 2.870 2.287
N -1.136 -0.395 0.994
S -2.760 -0.781 0.850
H -0.855 -2.944 -0.124
H -1.504 -2.997 -1.819
H -0.524 -0.779 -2.260
H 1.334 0.739 -1.027
H 2.573 2.206 -0.088
H 1.319 3.417 0.355
H -0.684 -0.728 1.833
H -2.281 -2.000 -0.402

Product (Å), at 26.6 kcal/mol:
C -1.102 -2.671 -0.782
C -0.307 -1.426 -0.956
C -0.309 -0.349 -0.090
C 0.533 0.740 -0.254
O 0.432 1.792 0.610
C 1.429 2.740 0.502
Br 3.145 2.097 1.211
N -1.174 -0.332 1.042
S -2.809 -0.290 0.909
H -1.400 -2.814 0.254
H -0.524 -3.538 -1.103
H 0.326 -1.337 -1.829
H 1.289 0.789 -1.024
H 1.631 3.015 -0.529
H 1.152 3.589 1.111
H -0.774 0.049 1.887
H -2.016 -2.647 -1.382

Changing bonds at start, saddle and product (Å; atoms numbered as listed): S9-H17 1.34, 1.81, 3.38; C1-H17 3.29, 1.24, 1.09